Lowest calculated barriers found (gas phase, no zero-point energy; products apart)

Start: N=C1PC1OC=O
1. O=CNC(=P)C=O; ΔE -126 ± 2 kJ/mol, Ea = 97 ± 3 kJ/mol
2. N=C1C=P1.O=CO; ΔE +37 ± 2 kJ/mol, Ea = 120 ± 2 kJ/mol
3. N=C(C=P)OC=O; ΔE -81 ± 2 kJ/mol, Ea = 145 ± 2 kJ/mol
4. N=C=CPOC=O; ΔE -118 ± 2 kJ/mol, Ea = 152 ± 2 kJ/mol
5. O=CO[C@@H]1[C@@H]2NP12; ΔE -19 ± 2 kJ/mol, Ea = 193 ± 9 kJ/mol
6. N=C=C(P)OC=O; ΔE 0 ± 2 kJ/mol, Ea = 219 ± 2 kJ/mol
7. N#CC(P)OC=O; ΔE -103 ± 2 kJ/mol, Ea = 234 ± 2 kJ/mol
8. N#CPCOC=O; ΔE -140 ± 2 kJ/mol, Ea = 279 ± 2 kJ/mol